Computed reactions and their energies (gas phase, no zero-point energy; products apart; from a machine-learned potential, ±0.6 kcal/mol)

CN(C)[C:3](Br)([C:2](N)=[CH2:1])[Br:4]>>CN(C)[C@:3]1(Br)[CH2:1][C@:2]1(N)[Br:4]
broken C3-Br4; formed C1-C3, C2-Br4
ΔE 6.5 kcal/mol

C=C(N)[C:1](Br)([Br:2])[N:3](C)[CH3:4]>>C=C(N)/[C:1](Br)=[N:3]/C.[Br:2][CH3:4]
broken C1-Br2, N3-C4; formed Br2-C4
ΔE 3.9 kcal/mol

C[N:3]([C:2](Br)(Br)C(N)=[CH2:1])[CH3:4]>>C[N:3]=[CH2:4].NC([CH3:1])=[C:2](Br)Br
broken C2-N3, C4-H5; formed C1-H5
ΔE 17.1 kcal/mol

CN(C)C(Br)(Br)C(=[CH2:1])[NH2:2]>>CN(C)C(Br)(Br)C([CH3:1])=[NH:2]
broken N2-H3; formed C1-H3
ΔE -4.2 kcal/mol